Reactions found by calculation (gas phase, electronic energies; relative to separate molecules; ±0.9 kcal/mol)

CSc1n[c:2](O)s[cH:1]1.C[c:3]1[nH]nc(F)[cH:4]1>>CSC1=N[C@:2]2(O)S[C@H:1]1[C@:3]1(C)NN=C(F)[C@H:4]21
formed C1-C3, C2-C4
barrier 36.5 kcal/mol; ΔE 6.5 kcal/mol

CS[c:1]1nc(O)s[cH:2]1.C[c:3]1cc(F)[n:4][nH]1>>CS[C@:1]12N=C(O)S[C@H:2]1[C@@:3]1(C)C=C(F)[N:4]2N1
formed C1-N4, C2-C3
barrier 36.7 kcal/mol; ΔE 21.1 kcal/mol

CS[c:1]1nc(O)s[cH:2]1.Fc1n[nH]c([CH3:3])[cH:4]1>>CS[C@:1]1([C@H:4]2C(F)=NNC2=[CH2:3])N=C(O)S[CH2:2]1
broken C3-H5; formed C1-C4, C2-H5
barrier 47.5 kcal/mol; ΔE 14.1 kcal/mol

* * *

CC1=NN[NH:1]C1=[NH:2].N1=C([C:4]#[N:3])SN1>>CC1=NN[N:1]=C1[NH:2][C:4](C1=NNS1)=[NH:3]
broken N1-H5; formed N2-C4, H5-N3
barrier 11.7 kcal/mol; ΔE -44.7 kcal/mol

C(C1=N[NH:4][S:5]1)#[N:3].CC1=N[NH:1]NC1=[NH:2]>>Cc1n[n:1][nH]c1[NH:2][S:5]C(=C=[NH:3])N=[NH:4]
broken N1-H6, N4-S5; formed N2-S5, H6-N3
barrier 15.7 kcal/mol; ΔE -16.1 kcal/mol

C[C:1]1=[N:2]NNC1=N.N#CC1=[N:3][NH:4][S:5]1>>C[C:1]1([N+:3]23[C-](C#N)[S:5]2=[N:4]3)C(=N)NN[NH:2]1
broken N4-H6; formed C1-N3, N2-H6, N3-S5
barrier 26.1 kcal/mol; ΔE 1.1 kcal/mol

CC1=N[NH:1]NC1=N.N1=C([C:3]#[N:2])SN1>>CC1=N[N:1]([C:3](C2=NNS2)=[NH:2])NC1=N
broken N1-H4; formed N1-C3, H4-N2
barrier 49.5 kcal/mol; ΔE -17.2 kcal/mol